Calculated barriers (gas phase, electronic energies; relative to separate molecules; ±0.04 eV)

product, barrier (eV)

Start: C#[N+][O-].O=C(O)Cc1ccco1
O=C(Cc1ccco1)O/C=N\O	1.37  (addition)